Calculated reaction path (electronic energies, gas phase; ±0.8 kcal/mol)

OCc1nccc(-c2ccc(Cl)cc2)n1 → C=O.Clc1ccc(-c2ccncn2)cc1 (loss of formaldehyde)

Start (Å)
C 1.015 -0.930 -1.508
C 0.461 -1.088 -2.771
N -0.753 -0.644 -3.088
C -1.418 -0.039 -2.100
N -0.982 0.168 -0.863
C 0.248 -0.269 -0.554
C -2.796 0.471 -2.426
O -3.415 1.090 -1.329
C 0.727 -0.024 0.822
C 2.091 0.030 1.113
C 2.533 0.266 2.406
C 1.599 0.443 3.419
Cl 2.142 0.738 5.033
C 0.236 0.394 3.154
C -0.193 0.165 1.855
H 1.992 -1.326 -1.281
H 1.010 -1.592 -3.555
H -2.707 1.169 -3.262
H -3.398 -0.372 -2.771
H -2.756 1.096 -0.624
H 2.821 -0.083 0.324
H 3.588 0.323 2.632
H -0.472 0.534 3.956
H -1.250 0.126 1.633

Saddle point (Å), 113 kcal/mol above the start
C 1.220 -1.057 -1.581
C 0.707 -1.146 -2.882
N -0.448 -0.627 -3.289
C -1.236 -0.128 -2.308
N -0.792 -0.076 -1.008
C 0.461 -0.414 -0.622
C -4.106 1.046 -1.865
O -3.992 1.407 -0.716
C 0.889 -0.123 0.753
C 2.245 -0.052 1.078
C 2.648 0.222 2.376
C 1.682 0.423 3.356
Cl 2.177 0.760 4.976
C 0.328 0.362 3.053
C -0.065 0.094 1.749
H 2.190 -1.471 -1.352
H 1.298 -1.642 -3.643
H -3.871 1.710 -2.707
H -4.462 0.040 -2.123
H -1.714 0.653 -1.307
H 2.995 -0.186 0.312
H 3.695 0.289 2.631
H -0.405 0.522 3.830
H -1.115 0.044 1.501

Product (Å), 21 kcal/mol from the start
C 0.957 -0.265 -1.378
C 0.383 -0.346 -2.633
N -0.828 0.148 -2.909
C -1.449 0.728 -1.880
N -0.988 0.882 -0.643
C 0.228 0.385 -0.381
C -3.148 -2.185 -2.911
O -3.312 -1.825 -1.771
C 0.737 0.552 0.997
C 2.097 0.440 1.291
C 2.561 0.599 2.590
C 1.652 0.868 3.603
Cl 2.224 1.070 5.222
C 0.293 0.987 3.336
C -0.157 0.832 2.033
H 1.925 -0.701 -1.188
H 0.904 -0.827 -3.451
H -2.617 -1.555 -3.639
H -3.520 -3.160 -3.261
H -2.436 1.122 -2.075
H 2.812 0.251 0.504
H 3.613 0.522 2.814
H -0.395 1.198 4.140
H -1.208 0.928 1.802

Changing bonds at start, saddle and product (Å; atoms numbered as listed): C4–C7 1.51, 3.13, 3.53; O8–H20 0.97, 2.47, 3.09; C4–H20 2.29, 1.36, 1.08


C[C@H]1C(=O)[C@H](O)[C@@H]2CCCP12 → C[C@@H]1P2CCC[C@H]2[C@H]2O[C@]21O

Start (Å)
C 2.388 1.201 1.151
C 1.492 0.196 0.418
C 0.424 -0.319 1.346
O 0.494 -1.306 2.044
C -0.834 0.526 1.286
O -1.882 -0.078 1.986
C -1.122 0.794 -0.196
C -1.826 -0.366 -0.912
C -0.770 -1.354 -1.399
C 0.311 -0.511 -2.071
P 0.580 0.990 -1.017
H 1.815 2.061 1.498
H 2.864 0.731 2.012
H 3.162 1.571 0.480
H 2.091 -0.644 0.067
H -0.578 1.488 1.752
H -1.489 -0.840 2.435
H -1.697 1.712 -0.294
H -2.358 0.035 -1.776
H -2.562 -0.826 -0.254
H -0.351 -1.912 -0.560
H -1.197 -2.087 -2.086
H -0.032 -0.164 -3.047
H 1.253 -1.037 -2.227

Saddle point (Å), 55 kcal/mol above the start
C 2.601 0.948 0.979
C 1.426 0.113 0.437
C 0.418 -0.033 1.505
O 0.701 -0.667 2.589
C -0.980 0.437 1.314
O -1.527 -0.783 1.652
C -1.147 0.886 -0.167
C -1.971 -0.111 -0.992
C -1.030 -1.210 -1.473
C 0.182 -0.501 -2.073
P 0.548 0.959 -0.990
H 2.261 1.935 1.289
H 3.072 0.455 1.828
H 3.336 1.082 0.189
H 1.795 -0.875 0.151
H -1.253 1.268 1.988
H -0.243 -0.884 2.884
H -1.601 1.875 -0.188
H -2.400 0.407 -1.852
H -2.778 -0.514 -0.382
H -0.737 -1.815 -0.614
H -1.510 -1.869 -2.198
H -0.053 -0.111 -3.066
H 1.065 -1.132 -2.175

Product (Å), 21 kcal/mol from the start
C 2.642 0.746 0.944
C 1.383 -0.001 0.511
C 0.343 -0.077 1.608
O 0.865 -0.078 2.882
C -0.986 0.432 1.255
O -0.704 -0.995 1.375
C -1.150 0.907 -0.165
C -2.047 0.006 -1.033
C -1.194 -1.125 -1.610
C 0.113 -0.498 -2.098
P 0.566 0.873 -0.936
H 2.405 1.764 1.250
H 3.124 0.243 1.781
H 3.344 0.805 0.114
H 1.639 -1.024 0.222
H -1.656 0.804 2.023
H 0.157 -0.329 3.482
H -1.531 1.929 -0.147
H -2.457 0.604 -1.850
H -2.889 -0.379 -0.455
H -0.984 -1.853 -0.830
H -1.717 -1.636 -2.420
H -0.020 -0.043 -3.082
H 0.931 -1.214 -2.183

Bond lengths, start to saddle to product (Å; atoms in order): O6–H17 0.97, 1.78, 2.37; C3–O6 2.41, 2.09, 1.41; O4–H17 2.07, 1.01, 0.96


C#CC1CONC=C1C → C#C/C=C(\C)C=N.C=O (retro-[4+2] cycloaddition)

Start (Å)
C 1.778 0.932 2.178
C 1.263 0.256 1.323
C 0.642 -0.569 0.283
C 1.416 -0.510 -1.038
O 1.108 0.679 -1.736
N -0.238 0.559 -2.206
C -1.137 0.365 -1.137
C -0.796 -0.169 0.038
C -1.786 -0.422 1.128
H 2.230 1.530 2.929
H 0.654 -1.607 0.634
H 2.489 -0.483 -0.869
H 1.153 -1.371 -1.656
H -0.399 1.446 -2.664
H -2.162 0.608 -1.383
H -2.785 -0.108 0.832
H -1.509 0.120 2.034
H -1.821 -1.483 1.384

Saddle point (Å), 24 kcal/mol above the start
C 1.684 -1.109 2.323
C 1.106 -0.946 1.277
C 0.441 -0.714 0.018
C 1.464 0.401 -0.931
O 0.983 0.586 -2.130
N -0.763 -0.419 -2.238
C -1.420 0.088 -1.215
C -0.847 -0.101 0.045
C -1.358 0.600 1.256
H 2.190 -1.267 3.243
H 0.505 -1.537 -0.692
H 1.479 1.277 -0.273
H 2.391 -0.180 -0.879
H -1.070 -0.026 -3.124
H -2.256 0.774 -1.329
H -2.327 1.055 1.064
H -0.661 1.384 1.562
H -1.441 -0.089 2.095

Product (Å), -13 kcal/mol from the start
C 1.161 -1.436 2.671
C 0.619 -1.347 1.594
C 0.019 -1.256 0.311
C 1.964 1.174 -0.685
O 1.389 2.122 -1.156
N -1.038 -1.157 -2.295
C -1.301 -0.227 -1.461
C -0.772 -0.238 -0.080
C -1.141 0.923 0.784
H 1.625 -1.519 3.623
H 0.220 -2.048 -0.400
H 2.095 1.055 0.402
H 2.385 0.380 -1.319
H -1.484 -0.967 -3.188
H -1.919 0.635 -1.716
H -2.226 1.025 0.840
H -0.748 1.848 0.357
H -0.749 0.808 1.791

Changing bonds at start, saddle and product (Å; atoms numbered as listed): C3–C4 1.53, 1.79, 3.27; O5–N6 1.43, 2.02, 4.24